Calculated reactions, lowest barriers found (electronic energies, gas phase; products in contact)

reaction, reaction energy, barrier (kcal/mol)
[O-]CCBr >> C1CO1.[Br-]  -19.3 ± 0.3  1.2 ± 0.3
[O-]CCBr >> CC=O.[Br-]  -49.9 ± 0.3  14.2 ± 0.3
[O-]CCBr >> OC[CH-]Br  +17.8 ± 0.3  35.4 ± 0.3
[O-]CCBr >> C=C.[O-]Br  +34.4 ± 0.3  55.8 ± 0.3
[O-]CC(Br)C1CCC1 >> C1CC(C2CO2)C1.[Br-]  -23.3 ± 0.7  2.7 ± 0.6
[O-]CC(Br)C1CCC1 >> OCC=C1CCC1.[Br-]  -32.9 ± 0.6  18.0 ± 0.6
[O-]CC(Br)C1CCC1 >> OC[C@@H](Br)[C@H]1[CH-]CC1  +31.0 ± 0.6  33.2 ± 0.6
[O-]CC(Br)C1CCC1 >> OC[C-](Br)C1CCC1  +16.8 ± 0.6  34.8 ± 0.6
[O-]CC(Br)C1CCC1 >> [CH2-]C[C@@H]1COC[C@H]1Br  +26.1 ± 0.6  46.6 ± 0.6
[O-]CC(Br)C1CCC1 >> C1=CCOCCC1.[Br-]  -37.3 ± 0.6  69.3 ± 0.7
[O-]CC(Br)C1CCC1 >> [CH2-][C@@H]1CCOC[C@@H]1Br  +23.1 ± 0.6  70.8 ± 2.1
[O-]CC(Br)c1ccco1 >> OCC(Br)c1[c-]cco1  +10.5 ± 0.6  14.8 ± 0.6
[O-]CC(Br)c1ccco1 >> C1=CC2OCC=C2O1.[Br-]  -12.5 ± 0.7  28.6 ± 0.7
[O-]CC(Br)c1ccco1 >> OC[C-](Br)c1ccco1  +6.0 ± 0.6  31.3 ± 0.6
[O-]CC(Br)c1ccco1 >> O[CH-]C(Br)c1ccco1  +33.5 ± 0.6  59.5 ± 0.6
[O-]CC(Br)c1ccco1 >> OCC(Br)c1c[c-]co1  +20.3 ± 0.6  75.1 ± 0.6
N#Cc1ccc(C(Br)C[O-])cc1 >> N#Cc1c[c-]c(C(Br)CO)cc1  +10.6 ± 0.9  11.9 ± 0.8
N#Cc1ccc(C(Br)C[O-])cc1 >> C=O.N#Cc1ccc([CH-]Br)cc1  +10.4 ± 0.8  12.2 ± 0.9
N#Cc1ccc(C(Br)C[O-])cc1 >> N#Cc1ccc([C-](Br)CO)cc1  -4.4 ± 0.8  27.9 ± 0.8
N#Cc1ccc(C(Br)C[O-])cc1 >> N#Cc1ccc(C2CO2)cc1.[Br-]  -22.2 ± 0.9  35.7 ± 2.2
N#Cc1ccc(C(Br)C[O-])cc1 >> N#Cc1ccc(/C=C/O)cc1.[Br-]  -48.2 ± 0.9  37.9 ± 0.8
N#Cc1ccc(C(Br)C[O-])cc1 >> N#Cc1[c-]cc(C(Br)CO)cc1  +20.4 ± 0.8  63.8 ± 0.9